Computed barriers for different R in [R]CC(N)=O with phosphine (addition) (gas phase, no zero-point energy; relative to separate molecules; closed-shell steps only; lowest routes found; from a machine-learned potential, ±0.6 kcal/mol)

R = carboxymethyl: NC(=O)CCC(=O)O.P → NC(CCC(=O)O)OP

R,barrier relative to R = H / kcal/mol,reaction energy / kcal/mol
methoxymethyl,+1.0,+0.5
H,0.0,-0.9
carbamoyl,-7.5,+0.6
difluoromethyl,-3.7,-3.3
4-cyanophenyl,+0.2,-3.5
carboxymethyl,+0.2,-0.4
trifluoromethoxy,+0.1,-1.0
fluoromethyl,+1.8,-0.9
isopropyl,-3.5,-0.1
methylthio,-5.7,+1.8
4-pyridyl,-6.2,-2.0
dimethylamino,+0.7,+2.9
2-oxopropyl,-2.8,+1.3
(R = H: 69.8 kcal/mol)